Computed reactions, easiest found (gas phase, electronic energies; reactants and products apart; from a machine-learned potential)

From CC=C=C1NCCS1

| product | barrier (kcal/mol) | reaction energy (kcal/mol) | kind |
|---|---|---|---|
| C/C=C/C1=NCCS1 | 44.7 ± 0.6 | -28.8 ± 0.6 | [1,3] hydrogen shift |
| C/C=C\C1=NCCS1 | 46.2 ± 0.6 | -25.7 ± 0.6 | [1,3] hydrogen shift |
| CC=C=C=NCCS | 62.6 ± 2.1 | +19.9 ± 0.6 |  |
| CC=C=C1[NH2+]C[CH-]S1 | 75.4 ± 0.6 | +69.7 ± 0.6 | hydrogen shift |
| C.C#CC1=NCCS1 | 79.0 ± 0.6 | +11.7 ± 0.6 | loss of methane |
| C=NC(=C=CC)SC | 102.3 ± 0.6 | +17.4 ± 0.6 |  |

* * *

From CC(N)C(=O)C(C)(C)Cl

| product | barrier (kcal/mol) | reaction energy (kcal/mol) | kind |
|---|---|---|---|
| CC(C)(Cl)C(C)(O)C=N | 44.2 ± 0.7 | +3.7 ± 0.6 |  |
| CC(C)(Cl)[C@@H]1O[C@]1(C)N | 56.4 ± 0.6 | +17.6 ± 0.6 |  |
| C=C(C)C(=O)C(C)N.Cl | 64.5 ± 0.7 | +19.2 ± 0.6 | loss of hydrogen chloride |
| C/C(N)=C(\O)C(C)(C)Cl | 73.3 ± 0.7 | +10.7 ± 0.6 | [1,3] hydrogen shift |

* * *

From C/N=N/[C@@H]1O[C@@]1(C=C=S)SS

| product | barrier (kcal/mol) | reaction energy (kcal/mol) | kind |
|---|---|---|---|
| C/N=[N+]1\C([S-])=C[C@@]2(SS)O[C@@H]12 | 14.6 ± 0.8 | +10.0 ± 0.8 | ring closure (ring of 5) |
| C/N=N/C(O)C(=C=C=S)SS | 31.8 ± 0.8 | -10.0 ± 0.8 |  |
| C[N-]/N=C/O/C(=C/C#[S+])SS | 34.1 ± 2.2 | +24.1 ± 2.2 | ring opening |
| C=NN[C@@H]1O[C@@]1(C=C=S)SS | 68.3 ± 0.8 | -1.6 ± 0.8 | [1,3] hydrogen shift |
| C=N/N=C/C(O)(C=C=S)SS | 74.7 ± 0.8 | -19.1 ± 0.8 |  |

* * *

From C1C2NPON12.O=C(Br)C#CO

| product | barrier (kcal/mol) | reaction energy (kcal/mol) | kind |
|---|---|---|---|
| Br.C1C2N=PON12.O=C=C=CO | 20.7 ± 0.9 | -6.9 ± 1.0 | loss of hydrogen bromide |
| OC(Br)=C=C(O)[C@@H]1[C@H]2NPON21 | 64.9 ± 0.8 | -17.8 ± 0.8 | addition |